Loss of hydrogen sulfide, calculated (gas phase, no zero-point energy; products apart; closed-shell steps only; from a machine-learned potential)

(barrier, reaction energy; kcal/mol)
- COC(C)(S)C#N → C=C(C#N)OC.S: 59 ± 2, 18 ± 1
- C=C=C(O)C(O)S → C=C=C(O)C=O.S: 45 ± 1, 5 ± 1
- C=C=C(O)C(O)S → C#C/C(O)=C/O.S: 49 ± 1, 15 ± 1
- O/C=N\CPS → O/C=N\C=P.S: 68 ± 1, 29 ± 1
- CCC(S)(CC)C[SiH3] → C/C=C(\CC)C[SiH3].S: 62 ± 1, 18 ± 1
- OC#CC(S)CS → O=C=C=CCS.S: 48 ± 1, 3 ± 1